Computed reactions, easiest found (electronic energies, gas phase; reactants and products apart; closed-shell steps only; machine-learned potential)

**COC[Si](C)(F)F**

| product | barrier (kJ/mol) | reaction energy (kJ/mol) | kind |
|---|---|---|---|
| CO[Si](C)(F)CF | 283 ± 2 | 66 ± 2 |  |
| CC[Si](F)(F)OC | 297 ± 3 | -161 ± 2 |  |
| C[Si]1(F)COC1.F | 369 ± 2 | 268 ± 2 | loss of hydrogen fluoride |
| C.F[Si]1(F)COC1 | 386 ± 2 | 118 ± 2 | loss of methane |
| [CH2-][Si](F)(F)[O+](C)C | 406 ± 2 | 186 ± 2 |  |
| C.COC=[Si](F)F | 416 ± 2 | 282 ± 2 | loss of methane |
| CF.C[Si]1(F)CO1 | 440 ± 2 | 241 ± 2 | loss of fluoromethane |

* * *

**C=P.[N-]=[N+]=CCCl**

| product | barrier (kJ/mol) | reaction energy (kJ/mol) | kind |
|---|---|---|---|
| ClCC1N=NCP1 | -1 ± 2 | -167 ± 2 | [3+2] cycloaddition |
| ClCC1CPN=N1 | 12 ± 2 | -185 ± 2 | [3+2] cycloaddition |
| CP[N-][N+]#CCCl | 83 ± 2 | -44 ± 2 | addition |
| ClC/C=N/N1CP1 | 89 ± 2 | -77 ± 2 | [2+1] cycloaddition |
| ClC/C=N\N1CP1 | 99 ± 2 | -77 ± 2 | [2+1] cycloaddition |

* * *

**C=C([SiH3])/C(C)=N\C=N\C**

| product | barrier (kJ/mol) | reaction energy (kJ/mol) | kind |
|---|---|---|---|
| CC1=C([SiH3])CN(C)C=N1 | 68 ± 3 | -81 ± 3 | ring closure (ring of 6) |
| C=C1[SiH2]N(C)C=NC1C | 117 ± 3 | -141 ± 3 |  |

* * *

**C=C(F)c1nc(=S)oo1.F/C=C1\NS1**

| product | barrier (kJ/mol) | reaction energy (kJ/mol) | kind |
|---|---|---|---|
| FC1=C2OOC(=S)N2[C@]2(NS2)[C@H](F)C1 | 85 ± 4 | -181 ± 4 | [4+2] cycloaddition |
| C[C@](F)(c1nc(=S)oo1)[C@H](F)C1=NS1 | 108 ± 4 | -137 ± 4 | addition |
| FC1[C-]2N[S+]2CC1(F)C1=NC(=S)OO1 | 122 ± 4 | -3 ± 4 | [3+2] cycloaddition |
| C=C(F)C1=N[C@H](S[C@@H](F)C2=NS2)OO1 | 133 ± 9 | -42 ± 4 | addition |
| FC1[C-]2S[NH+]2CC1(F)c1nc(=S)oo1 | 150 ± 4 | -13 ± 4 | [3+2] cycloaddition |
| C=C(F)[C@]12N=C(OO1)S[C@@H](F)[C@@]21NS1 | 181 ± 4 | 47 ± 4 | [4+2] cycloaddition |

* * *

**C#CC=[N+]=[N-].C=CO**

| product | barrier (kJ/mol) | reaction energy (kJ/mol) | kind |
|---|---|---|---|
| C#C[C@H]1N=NC[C@H]1O | 76 ± 2 | -133 ± 2 | [3+2] cycloaddition |
| C#C[C@H]1C[C@@H](O)N=N1 | 78 ± 2 | -139 ± 2 | [3+2] cycloaddition |
| C#C[C@H]1C[C@H](O)N=N1 | 81 ± 2 | -138 ± 2 | [3+2] cycloaddition |
| C#C[C@H]1N=NC[C@@H]1O | 82 ± 2 | -127 ± 2 | [3+2] cycloaddition |
| [N-]=[N+]=C/C=C/CC=O | 105 ± 2 | -195 ± 2 | addition |
| C#C/C=N\N1CC1O | 106 ± 2 | -16 ± 2 | [2+1] cycloaddition |
| C#CC[N+](=[N-])CC=O | 127 ± 2 | 20 ± 2 | addition |
| C#CC#[N+][N-]C(C)O | 154 ± 2 | -1 ± 2 | addition |

* * *

**C[C@H]1CCN[C@@H]1C**

| product | barrier (kJ/mol) | reaction energy (kJ/mol) | kind |
|---|---|---|---|
| C=CC(C)CCN | 283 ± 2 | 57 ± 2 |  |
| C[C-]1CC[NH2+]C1C | 313 ± 2 | 287 ± 2 | hydrogen shift |
| C[C@H]1[CH-]C[NH2+][C@@H]1C | 317 ± 2 | 291 ± 2 | hydrogen shift |
| C=NC(C)C(C)C | 353 ± 9 | 47 ± 2 |  |
| C/C=N/CCCC | 430 ± 2 | 38 ± 2 |  |
| C/C=N\CCCC | 443 ± 2 | 53 ± 2 |  |

* * *

**C#C/N=C/SC.N=C1CON1**

| product | barrier (kJ/mol) | reaction energy (kJ/mol) | kind |
|---|---|---|---|
| CS[C@H]1N=C=C[C@@]2(CON2)N1 | 135 ± 3 | -27 ± 3 | [4+2] cycloaddition |

* * *

**C=CC(=C)C.CC(=O)OC=[N+]=[N-]**

| product | barrier (kJ/mol) | reaction energy (kJ/mol) | kind |
|---|---|---|---|
| C=C(C)[C@H]1C[C@H](OC(C)=O)N=N1 | 34 ± 4 | -193 ± 4 | [3+2] cycloaddition |
| C=C[C@]1(C)C[C@H](OC(C)=O)N=N1 | 51 ± 4 | -192 ± 4 | [3+2] cycloaddition |